[1,3] hydrogen shift: 15 computed examples (gas phase, electronic energies; closed-shell steps only)

barrier, reaction energy in eV
C=C(N)C(=C)SCF>>C=C(SCF)C(C)=N  2.76 ± 0.02  -0.10 ± 0.02
C=C1CCC(=O)N1>>C=C1CCC(O)=N1  2.26 ± 0.02  0.53 ± 0.02
O=C1CC(=O)C(=O)C1>>O=C1C=C(O)C(=O)C1  2.96 ± 0.02  -0.49 ± 0.01
CO/C(C)=C(/N)C[SiH2]C>>CO/C(C)=C(/[NH3+])[CH-][SiH2]C  3.01 ± 0.03  2.44 ± 0.03
COCC1CC1=O>>COCC1C=C1O  3.48 ± 0.01  0.90 ± 0.01
CC(=O)CC1CC1=O>>C/C(O)=C/C1CC1=O  3.10 ± 0.01  0.26 ± 0.01
NN(C=O)C1CC1>>[NH3+]N(C=O)[C-]1CC1  3.22 ± 0.02  3.19 ± 0.02
C=CC(N)/C(=C/C)CC>>C=CC(N)=C(CC)CC  3.61 ± 0.03  -0.30 ± 0.03
O=C=CC(Br)Br>>O=CC=C(Br)Br  3.09 ± 0.02  0.02 ± 0.02
C/[O+]=C/C=O>>C[O+]=C=CO  2.32 ± 0.01  0.99 ± 0.01
C/C=C/C(=S)C(O)S>>C/C=C/C(S)=C(\O)S  2.50 ± 0.02  0.11 ± 0.02
C[C@H](CN=N)[C@H]1OC[SiH2]1>>C[C@H](/C=N/N)[C@H]1OC[SiH2]1  2.87 ± 0.03  -0.26 ± 0.03
C/C(=C\Cl)N(C)C>>C=C([CH-]Cl)[NH+](C)C  3.04 ± 0.02  2.35 ± 0.02
CC(=O)CC(=S)C(C)=S>>CC(=S)C(=S)/C=C(\C)O  2.68 ± 0.03  0.32 ± 0.03
C=CCC(=O)CC(C)Cl>>C=C/C=C(\O)CC(C)Cl  2.95 ± 0.03  0.22 ± 0.03